O=C=Cc1ccc(Cl)cc1 with 6 partners: lowest computed barriers found (gas phase, no zero-point energy; relative to separate molecules; machine-learned potential, ±4 kJ/mol)

- methylamine → CNC(=O)Cc1ccc(Cl)cc1 (barrier 153 kJ/mol, reaction energy -173 kJ/mol)
- hydrogen fluoride → O=C(F)Cc1ccc(Cl)cc1 (barrier 135 kJ/mol, reaction energy -117 kJ/mol)
- imidazole → O=C=CC1=C[C@H]2C(Cl)=C[C@@H]1[C@@H]1N=CN[C@@H]12 (barrier 174 kJ/mol, reaction energy 62 kJ/mol)
- cyclopentadiene → O=C1[C@H]2C=C[C@H](C2)[C@H]1c1ccc(Cl)cc1 (barrier 96 kJ/mol, reaction energy -128 kJ/mol)
- hydrogen bromide → O=C(Br)Cc1ccc(Cl)cc1 (barrier 63 kJ/mol, reaction energy -112 kJ/mol)
- pyrrole → O=C1C=C2C=CC(Cl)=C[C@H]2[C@H]2NC=C[C@@H]12 (barrier 151 kJ/mol, reaction energy 9 kJ/mol)